Computed reactions and their energies (gas phase, no zero-point energy; products in contact; closed-shell steps only; from a machine-learned potential, ±3 kJ/mol)

reaction, reaction energy (kJ/mol)
COCO[S+](C)CC=N >> C=O.CO[S+](C)CC=N  31